Computed reactant, transition state and product (gas phase, electronic energies; from a machine-learned potential, ±0.02 eV)

C/C=C(/CC)C(C)(C)N → CCC1(CC)CC1(C)N

Reactant (Å):
C -1.02 -2.35 -0.94
C -0.83 -0.91 -1.28
C -0.12 0.04 -0.66
C -0.24 1.46 -1.18
C -1.23 2.31 -0.39
C 0.72 -0.21 0.60
C 1.66 0.96 0.92
C -0.21 -0.42 1.81
N 1.50 -1.44 0.42
H -0.40 -2.67 -0.12
H -0.80 -2.97 -1.81
H -2.07 -2.53 -0.70
H -1.39 -0.58 -2.16
H 0.73 1.95 -1.20
H -0.57 1.41 -2.22
H -2.21 1.84 -0.39
H -1.32 3.31 -0.84
H -0.92 2.44 0.64
H 2.37 1.12 0.10
H 1.13 1.90 1.10
H 2.23 0.72 1.82
H 0.38 -0.65 2.70
H -0.80 0.47 2.00
H -0.88 -1.25 1.62
H 2.16 -1.53 1.19
H 2.04 -1.37 -0.43

Transition state (Å), 3.60 eV above it:
C -0.96 -2.39 -1.00
C -1.12 -0.91 -0.65
C -0.04 0.03 -0.58
C -0.15 1.38 -1.23
C -1.13 2.33 -0.55
C 0.79 -0.21 0.65
C 1.76 0.94 1.00
C -0.28 -0.31 1.76
N 1.52 -1.48 0.56
H -0.14 -2.83 -0.44
H -0.76 -2.50 -2.06
H -1.88 -2.92 -0.77
H -1.99 -0.50 -1.17
H 0.84 1.85 -1.27
H -0.47 1.24 -2.27
H -2.12 1.89 -0.49
H -1.21 3.27 -1.10
H -0.81 2.57 0.47
H 2.54 1.03 0.25
H 1.25 1.90 1.09
H 2.24 0.72 1.96
H 0.11 -0.47 2.77
H -1.01 0.49 1.73
H -1.26 -0.98 0.58
H 1.94 -1.69 1.46
H 2.28 -1.39 -0.10

Product (Å), at 0.14 eV:
C -0.90 -1.66 -1.42
C -1.18 -1.02 -0.07
C -0.25 0.13 0.24
C -0.32 1.30 -0.72
C -1.73 1.86 -0.88
C 1.08 -0.20 0.91
C 2.32 0.60 0.60
C -0.02 0.45 1.71
N 1.31 -1.59 1.21
H 0.12 -2.02 -1.48
H -1.05 -0.96 -2.24
H -1.56 -2.51 -1.59
H -2.21 -0.66 -0.03
H 0.33 2.10 -0.36
H 0.07 1.01 -1.69
H -2.39 1.14 -1.36
H -1.72 2.76 -1.48
H -2.15 2.10 0.10
H 2.80 0.23 -0.31
H 2.13 1.66 0.47
H 3.04 0.49 1.42
H -0.53 -0.18 2.43
H 0.10 1.48 1.99
H -1.08 -1.77 0.71
H 1.88 -1.67 2.03
H 1.82 -2.03 0.45

Bond lengths, start to saddle to product (Å; atoms in order): C8-H24 1.09, 1.67, 2.65; C2-H24 2.92, 1.25, 1.09; C3-C8 2.51, 2.37, 1.51


C#CC#CC1=C(C)CC1=C → C#CC=C=C1C(=C)CC1=C ([1,5] hydrogen shift)

Reactant (Å):
C 2.34 -4.36 0.75
C 1.79 -3.30 0.57
C 1.18 -2.09 0.37
C 0.63 -1.02 0.18
C 0.03 0.24 -0.03
C -1.22 0.64 -0.38
C -2.49 -0.06 -0.68
C -0.86 2.11 -0.35
C 0.53 1.62 0.05
C 1.69 2.19 0.36
H 2.81 -5.30 0.91
H -2.37 -1.14 -0.60
H -2.83 0.18 -1.69
H -3.27 0.25 0.01
H -1.38 2.71 0.41
H -0.91 2.63 -1.31
H 1.80 3.27 0.34
H 2.56 1.60 0.62

Transition state (Å), 2.37 eV above it:
C 0.45 -4.40 0.33
C 0.45 -3.20 0.32
C 0.38 -1.80 0.34
C 1.10 -0.76 0.07
C 0.64 0.48 -0.30
C -0.73 0.61 -0.61
C -1.65 -0.44 -0.62
C -0.71 2.10 -0.23
C 0.79 1.91 0.04
C 1.78 2.70 0.44
H 0.46 -5.47 0.33
H -0.85 -1.29 0.34
H -1.52 -1.22 -1.36
H -2.68 -0.23 -0.35
H -1.29 2.33 0.66
H -0.98 2.78 -1.03
H 1.61 3.74 0.64
H 2.78 2.31 0.56

Product (Å), at 0.37 eV:
C 2.15 -3.78 -0.32
C 1.47 -2.99 0.29
C 0.66 -2.09 1.04
C 0.24 -0.93 0.58
C -0.20 0.23 0.15
C -1.42 0.70 -0.55
C -2.50 0.09 -1.02
C -0.92 2.14 -0.53
C 0.33 1.62 0.20
C 1.44 2.17 0.67
H 2.75 -4.47 -0.86
H 0.39 -2.39 2.05
H -2.63 -0.98 -0.92
H -3.29 0.64 -1.52
H -1.53 2.82 0.06
H -0.73 2.58 -1.50
H 1.61 3.24 0.59
H 2.20 1.57 1.15

Changing bonds at start, saddle and product (Å; atoms numbered as listed): C7-H12 1.09, 1.52, 4.89; C3-H12 3.80, 1.33, 1.08


CON1CC/C1=C\P → C=O.PCC1=NCC1 (loss of formaldehyde)

Reactant (Å):
C -0.64 1.94 -2.06
O 0.21 0.97 -1.48
N -0.12 0.83 -0.12
C 0.95 1.15 0.86
C 0.49 -0.10 1.66
C -0.19 -0.50 0.36
C -0.57 -1.62 -0.24
P -0.72 -3.23 0.58
H -0.49 2.92 -1.60
H -1.68 1.66 -1.96
H -0.36 1.99 -3.11
H 0.87 2.13 1.32
H 1.94 1.00 0.42
H 1.27 -0.77 2.00
H -0.20 0.13 2.47
H -0.91 -1.55 -1.27
H 0.45 -3.85 0.08
H -0.12 -2.87 1.81

Transition state (Å), 1.41 eV above it:
C 0.57 0.30 -2.02
O 0.91 1.31 -1.24
N -0.45 1.56 0.30
C 0.61 1.70 1.35
C 0.56 0.17 1.60
C -0.55 0.26 0.59
C -1.30 -0.64 -0.17
P -1.40 -2.40 0.24
H 0.09 0.58 -2.97
H -0.24 -0.35 -1.46
H 1.36 -0.45 -2.15
H 0.25 2.32 2.17
H 1.53 2.10 0.94
H 1.44 -0.37 1.26
H 0.29 -0.15 2.60
H -2.10 -0.21 -0.76
H -1.35 -2.90 -1.07
H -0.03 -2.60 0.51

Product (Å), at -1.11 eV:
C 1.12 1.47 -2.13
O 2.20 1.30 -1.61
N -0.68 1.23 0.13
C 0.38 1.58 1.13
C 0.74 0.08 1.24
C -0.39 -0.02 0.25
C -1.04 -1.17 -0.43
P -1.86 -2.27 0.84
H 0.63 2.45 -2.13
H -0.30 -1.74 -1.00
H 0.58 0.65 -2.61
H -0.05 2.03 2.03
H 1.15 2.23 0.72
H 1.72 -0.18 0.84
H 0.59 -0.39 2.21
H -1.81 -0.79 -1.10
H -2.12 -3.36 -0.03
H -0.68 -2.85 1.35

Changing bonds at start, saddle and product (Å; atoms numbered as listed): C1-H10 1.09, 1.19, 3.69; O2-N3 1.41, 2.07, 3.36; C7-H10 3.86, 1.69, 1.09